Substitution at carbon, calculated (gas phase, no zero-point energy; relative to the pair in contact; products in contact; closed-shell steps only; from a machine-learned potential)

(barrier, reaction energy; kcal/mol)
C=[N+]([O-])[O-].CC(=O)CCCBr | CC(=O)CCCC[N+](=O)[O-].[Br-] | 14.0 ± 0.8 | -44.1 ± 0.9
C=[N+]([O-])[O-].C[Si](C)(Cl)CCCO | O=[N+]([O-])CCO.[CH2-]C[Si](C)(C)Cl | 95.4 ± 2.2 | 51.6 ± 2.2
C=[N+]([O-])[O-].CSC(=O)CC(F)F | C=[N+]([O-])OC(=O)CC(F)F.C[S-] | 17.9 ± 0.8 | 11.8 ± 0.8
C=[N+]([O-])[O-].CSC(=O)CC(F)F | CC[N+](=O)[O-].O=C([S-])CC(F)F | 27.1 ± 0.8 | -30.2 ± 0.8